Calculated reactions, lowest barriers found (gas phase, no zero-point energy; reactants and products apart; closed-shell steps only; machine-learned potential)

reaction, reaction energy, barrier (kcal/mol)
ClN1N=CN1.N=CCC1=CN1 -> N=CCC1=NC1C1NN(Cl)N1 | -52.6 ± 0.8 | 6.9 ± 0.8
C[C@]1(S)C=C[C@@H](S)C1=O -> C[C@]12C=C[C@@H](S)[C@@]1(O)S2 | 7.4 ± 0.6 | 39.0 ± 0.6
C[C@]1(S)C=C[C@@H](S)C1=O -> C[C@]1(S)C=C[C@H]2S[C@]21O | 11.8 ± 0.6 | 39.7 ± 0.6
C[C@]1(S)C=C[C@@H](S)C1=O -> C[C@]1(S)C=CC(=S)[C@H]1O | 4.8 ± 0.6 | 53.0 ± 0.6
C[C@]1(S)C=C[C@@H](S)C1=O -> C[C@@]12C[C@@H](S1)[C@@H](S)C2=O | 4.9 ± 0.6 | 55.1 ± 2.1
C[C@]1(S)C=C[C@@H](S)C1=O -> C[C@]12S[C@H]1C[C@@H](S)C2=O | -5.0 ± 0.6 | 57.1 ± 0.7
C[C@]1(S)C=C[C@@H](S)C1=O -> C[C@]1(S)C[C@H]2S[C@H]2C1=O | -1.9 ± 0.6 | 58.8 ± 0.7
C=NC(S)(/C=C/N)O[SiH2]C -> C=NC(=S)/C=C/N.C[SiH2]O | -1.8 ± 0.7 | 34.5 ± 0.8
C=NC(S)(/C=C/N)O[SiH2]C -> C=N[C@]1(O[SiH2]C)C[C@@H](N)S1 | -6.9 ± 0.7 | 46.3 ± 0.7
C=NC(S)(/C=C/N)O[SiH2]C -> C[SiH2]O[C@]1(S)[C@H](C=N)N1C | 10.4 ± 0.7 | 75.1 ± 0.7
COC(F)(CN)N=O -> C=N.CO/C(F)=N/O | 9.0 ± 0.6 | 33.3 ± 0.6
COC(F)(CN)N=O -> COC(F)(C=N)NO | -9.9 ± 0.6 | 38.2 ± 0.6
COC(F)(CN)N=O -> C=O.NC/C(F)=N\O | 2.8 ± 0.6 | 50.0 ± 0.6
COC(F)(CN)N=O -> NCC1(F)OC[NH+]1[O-] | 11.4 ± 0.6 | 50.0 ± 2.1
COC(F)(CN)N=O -> CN=O.NCC(=O)F | -7.0 ± 0.6 | 57.3 ± 0.6
COC(F)(CN)N=O -> CF.NCC(=O)N=O | 14.6 ± 2.1 | 80.1 ± 2.1
COC(F)(CN)N=O -> CO.N/C=C(\F)N=O | 13.7 ± 0.6 | 80.8 ± 0.6
CC12CC[B-]1(C#[O+])N2 -> C=C1CCB(C=O)N1 | -38.5 ± 0.6 | 44.9 ± 0.7
CC12CC[B-]1(C#[O+])N2 -> CC1=NB(C=O)CC1 | -24.2 ± 0.6 | 52.3 ± 0.6
CC12CC[B-]1(C#[O+])N2 -> C=C1CCB1N.[C-]#[O+] | -22.1 ± 0.6 | 71.8 ± 0.6
N#C/N=C1\O[C@]23C=N[C@]12S3 -> N#C/N=C1\O[C]C=NC1=S | -9.6 ± 2.1 | 27.9 ± 0.7
N#C/N=C1\O[C@]23C=N[C@]12S3 -> N#C/N=C(\[O-])C12N=CC1=[S+]2 | 30.7 ± 2.1 | 41.9 ± 2.1
CSC(F)(F)C(C)N -> CS/C(F)=C(/C)N.F | 15.9 ± 0.6 | 62.9 ± 0.6
CSC(F)(F)C(C)N -> C=CC(F)(F)SC.N | 20.5 ± 0.6 | 73.6 ± 0.6
CSC(F)(F)C(C)N -> CC=N.CSC(F)F | 24.3 ± 0.6 | 86.1 ± 0.6
CSC(F)(F)C(C)N -> CF.CS/C(F)=C\N | 38.4 ± 0.6 | 112.5 ± 0.6
C=C=C(C)C([SiH3])(Cl)CC -> C=C=C(C)C(CC)[SiH2]Cl | -37.5 ± 0.6 | 39.6 ± 0.6
C=C=C(C)C([SiH3])(Cl)CC -> C=C=C(C)/C([SiH3])=C\C.Cl | 15.4 ± 0.7 | 46.5 ± 0.6
C=C=C(C)C([SiH3])(Cl)CC -> C#C/C(C)=C(/[SiH3])CC.Cl | 16.0 ± 0.6 | 46.7 ± 0.7
C=C=C(C)C([SiH3])(Cl)CC -> C#C/C(C)=C(/Cl)CC.[SiH4] | 25.9 ± 0.6 | 65.0 ± 0.6
C=C=C(C)C([SiH3])(Cl)CC -> C=C=C(Cl)C(C)([SiH3])CC | 3.5 ± 0.6 | 75.6 ± 0.6
CC=C=C=C1NOCO1 -> C=O.CC=C=C1NC1=O | -3.5 ± 0.6 | 27.7 ± 2.1
CC=C=C=C1NOCO1 -> CC=C=CC1=NOCO1 | -28.6 ± 0.6 | 48.5 ± 0.7
C=N[C@H]1S[C@@H]1C.NC(=O)n1cnc(=O)s1 -> C[C@@H]1C=NC[C@@](N)(n2cnc(=O)s2)OS1 | 9.1 ± 1.1 | 75.2 ± 2.3
C#CN(CN)C(=O)N=C -> NCN=C=CCN=C=O | -20.4 ± 0.6 | 30.3 ± 0.6
C#CN(CN)C(=O)N=C -> C#C/N=C(/O)N=C.C=N | 32.2 ± 0.6 | 34.8 ± 0.6
C#CN(CN)C(=O)N=C -> C#C/N=C(\O)N=C.C=N | 30.2 ± 0.6 | 38.2 ± 0.6
C#CN(CN)C(=O)N=C -> C=C=NC(=O)N=C.C=N | 15.6 ± 0.6 | 40.5 ± 0.6
C#CN(CN)C(=O)N=C -> C#CN1CNCNC1=O | -17.9 ± 0.6 | 45.9 ± 0.6
C[C@H]1C[C@@](C)(N)CN1C -> C=CCC(C)(N)CNC | 17.1 ± 0.6 | 66.0 ± 0.6
C[C@H]1C[C@@](C)(N)CN1C -> C=NC(C)CC(C)(C)N | 10.7 ± 0.6 | 90.8 ± 2.1
C[C@H]1C[C@@](C)(N)CN1C -> C[C@H]1C[C@@H](C)[C@@H](N)N1C | -1.5 ± 0.6 | 107.1 ± 0.7